Isomers by computed energy, eV (electronic energies, gas phase; best shapes found)

isomer,energy
N[C@@H]1OCN[C@@H]1S,0.00
N=CC(S)NCO,0.37 ± 0.02
N[C@@H]1OC[NH2+][C@@H]1[S-],0.70 ± 0.02

isomer,energy
C=C1C[C@@](O)(COC(F)(F)F)C[C@@H]1O,0.00
C=C(C)C(O)CC(=O)COC(F)(F)F,0.29 ± 0.04
C=C(C)C(O)/C=C(/O)COC(F)(F)F,0.84 ± 0.04

isomer,energy
O=C1CC=COCC1,0.00
C#CCC(=O)CCO,1.01 ± 0.01
C#C/C=C(/O)CCO,1.23 ± 0.01
C#CC/C(O)=C/CO,1.43 ± 0.01
C#CCC1(O)CCO1,1.58 ± 0.01
OCCC1C=C=CO1,2.88 ± 0.01

isomer,energy
CC(=C=CN)SNC=O,0.00
CC(=C=CN)NSC=O,0.47 ± 0.03
CC#CC(N)O/C=[NH+]/[S-],1.44 ± 0.03
CC#C[C@@H](N)O[C@@H]1NS1,1.49 ± 0.03

isomer,energy
N=C1CCOCC1O,0.00
OC1=CCOCCN1,0.43 ± 0.02
ON=C1CCOCC1,1.19 ± 0.02
[O-][NH+]=C1CCOCC1,1.68 ± 0.02
ONC1=CCOCC1,1.80 ± 0.02
C=C/C(=C\CO)NO,2.31 ± 0.02

isomer,energy
CC1=NNC(C)(S)C1(C)C,0.00
CC(=S)N/N=C(/C)C(C)C,0.25 ± 0.03
C=C1NNC(C)(S)C1(C)C,0.59 ± 0.03
CC1=N[NH2+]C(C)([S-])C1(C)C,0.84 ± 0.03
CC1=[NH+][N-]C(C)(S)C1(C)C,1.08 ± 0.03
C[C@@H]1N=[NH+][C@@](C)([S-])C1(C)C,1.11 ± 0.03

isomer,energy
O=C1CCC=NO1,0.00
O=C=CC/C=N\O,1.14 ± 0.02
O=C1CC/C1=N/O,1.16 ± 0.02
O=C=CC/C=[NH+]/[O-],1.65 ± 0.02
O=NC1CCC1=O,1.76 ± 0.02

isomer,energy
N=C1N=C(Cl)CCS1,0.00
CCS/C(Cl)=N/C#N,0.37 ± 0.02
N#C/N=C(\Cl)CCS,0.41 ± 0.02
N#CNC1(Cl)CCS1,0.67 ± 0.02
N=C=NC1(Cl)CCS1,0.82 ± 0.02
N=C/N=C(/Cl)CC=S,1.03 ± 0.02

isomer,energy
CC(C)CC(=O)CCO,0.00
CC(C)C/C(O)=C/CO,0.48 ± 0.02
CC(C)CC1(O)CCO1,0.70 ± 0.02

isomer,energy
OC(F)Cc1ccco1,0.00
C#CCC(=O)CC(O)F,1.35 ± 0.03
C#CC/C(O)=C/C(O)F,1.68 ± 0.03
O[C@@H](F)C[C@H]1C=C=CO1,3.13 ± 0.03